Calculated reaction energies (electronic energies, gas phase; relative to the pair in contact; products in contact; closed-shell steps only)

Start: CC(=O)OC(=O)CC#N.C[C+](C)C

| product | reaction energy (kcal/mol) | kind |
|---|---|---|
| CC(=[OH+])O/C(=C/C#N)OC(C)(C)C | 10.3 ± 0.9 | addition |

Start: C[O-].FCc1ccco1

| product | reaction energy (kcal/mol) | kind |
|---|---|---|
| CO.FCc1[c-]cco1 | 3.7 ± 0.6 | hydrogen transfer between molecules |
| CO.FCc1cc[c-]o1 | 4.5 ± 0.6 | hydrogen transfer between molecules |
| CO.F[CH-]c1ccco1 | 7.6 ± 0.6 | hydrogen transfer between molecules |
| COC1[CH-]C=C(CF)O1 | 6.7 ± 0.6 | addition |
| COC1(CF)C=C[CH-]O1 | 11.7 ± 0.6 | addition |
| C=C1OC=CC1OC.[F-] | 0.9 ± 0.6 |  |

Start: CC#CCF.[F-]

| product | reaction energy (kcal/mol) | kind |
|---|---|---|
| C/C(F)=[C-]/CF | 6.6 ± 0.4 | addition |
| FCF.[C-]#CC | 25.4 ± 0.4 | substitution at carbon |

Start: C=C(C)CF.C[C+](C)C

| product | reaction energy (kcal/mol) | kind |
|---|---|---|
| C.C=C(CF)C[C+](C)C | 3.1 ± 0.6 |  |